Loss of ammonia, calculated (electronic energies, gas phase; products apart; closed-shell steps only; machine-learned potential, ±0.6 kcal/mol)

reaction energy, barrier in kcal/mol
C=CCO/C=C/C(N)=O | C=CCOC=C=C=O.N | 43.5 | 81.5
CC[Si@H]1CNC[C@H]1CN | C=C1CNC[SiH]1CC.N | 13.7 | 66.1
CCC(C)(N)C(=O)NNC | C=C(CC)C(=O)NNC.N | 18.5 | 71.0
CCC(=C=N)C(C)N | C/C=C(\C#N)CC.N | -14.8 | 35.9
C=CC(N)(O)OON=O | C=CC(=O)OON=O.N | -1.1 | 42.3
NCC1=NCNCC1 | C=C1CCNC=N1.N | 3.6 | 82.8